Isomers by computed energy, kcal/mol (gas phase, no zero-point energy; best shapes found; ±0.6 kcal/mol)

CC/C=C(/NC)OC(C)=O < C=C(O)O/C(CCC)=N\C < C=C(O)O/C(=C\CC)NC
0.0, 18.5, 24.8

OC1=CCN=C(S)N1 < O[C@H]1NC(=S)N2C[C@@H]12 < NC(=S)N1CC1C=O < O[C@H]1N=C(S)N2C[C@@H]12 < N=C(S)N1CC1C=O < C=[N+](CC=O)C(=N)[S-]
0.0, 10.8, 14.6, 19.4, 25.6, 28.8